[3+2] cycloaddition: 10 computed examples (electronic energies, gas phase; relative to separate molecules; machine-learned potential)

(barrier, reaction energy; kJ/mol)
C=O.O=[O+][O-] → C1OOOO1: 63 ± 1, 13 ± 1
COCc1ccco1.[N-]=[N+]=N → COCC1=C[C@H]2NN=N[C@H]2O1: 120 ± 3, -44 ± 3
C=O.[N-]=[N+]=N → C1NN=NO1: 93 ± 1, 11 ± 2
C#[N+][O-].COc1ccc(-c2ccco2)cc1 → COc1ccc([C@]23OC=C[C@H]2C=NO3)cc1: 80 ± 5, -129 ± 5
C=[N+]=[N-].CSc1ccco1 → CSC1=C[C@H]2N=NC[C@H]2O1: 83 ± 3, -96 ± 3
C#[N+][O-].[SiH3]c1ccco1 → [SiH3]C1=C[C@H]2ON=C[C@H]2O1: 67 ± 3, -119 ± 3
O=Cc1ccccc1.O=[O+][O-] → O=C[C@]12C=CC=C[C@H]1OOO2: 60 ± 2, -74 ± 2
O=C(O)Cc1ccco1.O=[O+][O-] → O=C(O)CC1=C[C@H]2OOO[C@H]2O1: 19 ± 3, -202 ± 3
COc1ccco1.O=[O+][O-] → COC1=C[C@H]2OOO[C@H]2O1: 7 ± 2, -219 ± 2
C=[O+][O-].c1coc(-c2cccs2)c1 → C1=C(c2cccs2)O[C@H]2COO[C@@H]12: 1 ± 4, -219 ± 4